Substituent effects on [R]CN=C(C)OC (loss of methanol), calculated (electronic energies, gas phase; products apart; closed-shell steps only; lowest routes found; ±0.02 eV)

R = carboxymethyl: CO/C(C)=N\CCC(=O)O → C=C=NCCC(=O)O.CO

| R | barrier (eV) | reaction energy (eV) |
|---|---|---|
| H | 3.03 | 1.43 |
| trimethylsilyl | 3.07 | 1.45 |
| cyclobutyl | 3.09 | 1.47 |
| aminomethyl | 3.09 | 1.49 |
| chloromethyl | 3.15 | 1.46 |
| carboxymethyl | 3.18 | 1.46 |
| mercapto | 3.18 | 1.53 |
| formyl | 3.18 | 1.55 |
| hydroxymethyl | 3.21 | 1.50 |
| acetyl | 3.26 | 1.52 |
| methoxycarbonyl | 3.31 | 1.55 |